Easiest reactions found, calculated (electronic energies, gas phase; products apart; closed-shell steps only; ±2 kJ/mol)

**C/C=N/C(C)CF**
- C=C(C)/N=C/C.F: activation energy 273 kJ/mol; energy change +41 kJ/mol
- C=CNC(C)CF: activation energy 287 kJ/mol; energy change +24 kJ/mol
- C=CCF.CC=N: activation energy 293 kJ/mol; energy change +104 kJ/mol
- C[C@@H]1CN1[C@@H](C)F: activation energy 311 kJ/mol; energy change +43 kJ/mol